Calculated start, saddle point and product (gas phase, electronic energies; from a machine-learned potential, ±0.03 eV)

N/C=C(\O)C1CCN1 → N[C][C@H](O)[C@H]1CCN1 ([1,2] hydrogen shift)

Start (Å)
N 0.1 -0.5 -3.0
C 0.1 0.1 -1.8
C 0.3 -0.6 -0.7
O 0.4 -2.0 -0.8
C 0.4 -0.2 0.7
C 0.0 1.3 1.1
C -0.7 0.7 2.3
N -0.7 -0.6 1.6
H 0.8 -0.2 -3.7
H -0.8 -0.4 -3.5
H -0.0 1.2 -1.7
H 0.4 -2.2 -1.7
H 1.4 -0.5 1.1
H -0.7 1.7 0.4
H 0.9 2.0 1.3
H 0.0 0.7 3.2
H -1.6 1.1 2.6
H -0.5 -1.4 2.2

Saddle point (Å), 2.66 eV above the start
N -0.4 -0.4 -3.0
C -0.3 0.2 -1.7
C 0.4 -0.5 -0.8
O 0.9 -1.7 -0.9
C 0.5 0.0 0.7
C -0.1 1.4 1.1
C -0.7 0.7 2.3
N -0.5 -0.6 1.5
H 0.2 -1.1 -3.2
H -0.7 0.2 -3.7
H 0.9 0.6 -1.4
H 0.4 -2.2 -1.6
H 1.5 -0.2 1.0
H -0.8 1.7 0.3
H 0.6 2.2 1.3
H -0.1 0.7 3.2
H -1.8 0.9 2.5
H -0.2 -1.4 2.1

Product (Å), 1.37 eV from the start
N -1.1 -0.5 -2.3
C -0.5 0.4 -1.6
C 0.8 -0.1 -1.0
O 1.0 -1.5 -1.2
C 0.9 0.2 0.5
C 0.2 1.4 1.1
C -0.9 0.5 1.6
N -0.1 -0.7 1.2
H -0.7 -1.4 -2.4
H -2.0 -0.3 -2.8
H 1.5 0.4 -1.5
H 0.5 -1.9 -0.5
H 1.9 -0.0 0.8
H -0.1 2.2 0.3
H 0.8 1.8 1.9
H -1.2 0.6 2.6
H -1.8 0.5 0.9
H 0.4 -1.1 2.1

Changing bonds at start, saddle and product (Å; atoms numbered as listed): C2-H11 1.08, 1.33, 2.08; C3-H11 2.11, 1.33, 1.09


C=COCCC(C)(N)O → C=COCCC(C)=O.N (loss of ammonia)

Start (Å)
C 0.6 3.0 0.4
C 1.5 2.2 -0.2
O 1.2 1.1 -0.9
C -0.2 0.8 -1.1
C -0.8 0.1 0.1
C -0.6 -1.4 0.1
C 0.9 -1.8 0.2
N -1.3 -1.9 1.3
O -1.1 -2.1 -1.0
H -0.5 2.9 0.4
H 1.0 3.8 0.9
H 2.5 2.3 -0.1
H -0.8 1.7 -1.4
H -0.3 0.1 -2.0
H -1.9 0.2 0.0
H -0.5 0.6 1.0
H 1.4 -1.4 -0.7
H 1.4 -1.3 1.0
H 1.0 -2.8 0.3
H -1.2 -1.4 2.1
H -1.1 -2.9 1.5
H -2.0 -2.1 -0.9

Saddle point (Å), 1.76 eV above the start
C 0.8 3.0 0.4
C 1.6 2.1 -0.3
O 1.2 1.1 -1.0
C -0.3 0.9 -1.1
C -0.8 0.2 0.1
C -0.6 -1.4 -0.0
C 0.9 -1.7 0.2
N -1.5 -2.1 1.0
O -1.1 -1.9 -1.1
H -0.2 2.9 0.5
H 1.4 3.7 1.0
H 2.6 2.2 -0.3
H -0.7 1.9 -1.3
H -0.4 0.3 -2.0
H -1.9 0.3 0.0
H -0.4 0.6 1.0
H 1.5 -1.4 -0.6
H 1.3 -1.3 1.1
H 1.0 -2.8 0.2
H -2.1 -1.5 1.6
H -1.0 -2.7 1.6
H -1.8 -2.4 -0.0

Product (Å), 0.15 eV from the start
C 1.3 2.9 -0.0
C 1.7 2.0 -0.9
O 1.0 1.1 -1.6
C -0.4 1.0 -1.4
C -0.7 0.2 -0.1
C -0.2 -1.2 -0.3
C 1.0 -1.6 0.5
N -2.1 -2.3 1.8
O -0.7 -1.9 -1.1
H 0.3 3.0 0.3
H 2.0 3.6 0.4
H 2.8 2.0 -1.2
H -0.8 2.0 -1.3
H -0.8 0.5 -2.3
H -1.8 0.2 -0.0
H -0.3 0.7 0.7
H 1.8 -0.8 0.3
H 0.8 -1.5 1.6
H 1.4 -2.6 0.2
H -3.0 -2.0 2.1
H -1.8 -3.1 2.3
H -2.2 -2.6 0.9

Bond lengths, start to saddle to product (Å; atoms in order): C6-N8 1.46, 1.57, 3.08; O9-H22 0.96, 1.41, 2.49; N8-H22 2.29, 1.17, 1.01


CC1NC(=C=N)CC(=S)O1 → C=CNC(=C=N)CC(=O)S

Start (Å)
C 1.6 1.0 -0.8
C 1.4 -0.5 -0.4
N 0.8 -0.6 0.9
C -0.5 -0.2 0.9
C -0.9 0.8 1.8
N -1.2 1.5 2.7
C -1.5 -0.7 -0.1
C -0.8 -0.9 -1.4
S -1.7 -1.0 -2.8
O 0.5 -1.0 -1.5
H 2.0 1.0 -1.8
H 0.7 1.5 -0.7
H 2.4 1.4 -0.1
H 2.3 -1.1 -0.5
H 0.9 -1.6 1.2
H -1.2 2.5 2.5
H -2.4 -0.2 -0.2
H -1.7 -1.8 0.2

Saddle point (Å), 1.37 eV above the start
C 1.4 1.1 -0.9
C 1.7 -0.0 0.0
N 0.9 -0.5 1.0
C -0.5 -0.2 0.9
C -1.0 0.8 1.6
N -1.5 1.6 2.4
C -1.4 -1.1 0.0
C -0.6 -1.3 -1.3
S -0.8 -0.0 -2.5
O 0.3 -2.1 -1.3
H 0.6 0.6 -1.7
H 0.8 1.8 -0.5
H 2.3 1.4 -1.4
H 2.6 -0.6 -0.1
H 1.2 -1.3 1.4
H -1.6 2.6 2.0
H -2.3 -0.7 -0.1
H -1.5 -2.1 0.5

Product (Å), 0.26 eV from the start
C 1.8 1.2 -0.2
C 1.9 0.1 0.5
N 0.8 -0.5 1.2
C -0.5 -0.2 0.9
C -1.0 0.9 1.4
N -1.6 1.8 2.0
C -1.3 -1.1 -0.0
C -0.6 -1.2 -1.4
S -1.2 0.1 -2.5
O 0.2 -2.0 -1.6
H -0.3 -0.3 -3.4
H 0.9 1.7 -0.3
H 2.7 1.6 -0.6
H 2.8 -0.4 0.7
H 1.0 -1.5 1.4
H -1.5 2.7 1.5
H -2.3 -0.8 -0.1
H -1.3 -2.1 0.4

Bond lengths, start to saddle to product (Å; atoms in order): C1-H11 1.09, 1.32, 4.15; C2-O10 1.47, 2.86, 3.44; S9-H11 4.39, 1.73, 1.34